Easiest reactions found, calculated (electronic energies, gas phase; products apart; from a machine-learned potential)

From C#CN=C=C[SiH3]

| product | barrier (kcal/mol) | reaction energy (kcal/mol) | kind |
|---|---|---|---|
| C#C/N=C/C=[SiH2] | 44 ± 1 | 8 ± 1 | [1,3] hydrogen shift |
| C=C=NC1=C[SiH2]1 | 49 ± 1 | -1 ± 1 |  |
| C=C=NC#C[SiH3] | 68 ± 1 | -5 ± 1 | [1,5] hydrogen shift |
| [SiH3]C1[C]N=C=C1 | 75 ± 2 | 43 ± 2 | ring closure (ring of 5) |

---

From CC12CN1CC2=O

| product | barrier (kcal/mol) | reaction energy (kcal/mol) | kind |
|---|---|---|---|
| C=NCC(C)=C=O | 27 ± 1 | -6 ± 1 |  |
| C=C=O.CC1=NC1 | 60 ± 1 | 26 ± 1 | retro-[2+2] cycloaddition |
| C=CC(=O)CN=C | 66 ± 1 | -9 ± 1 |  |
| C=C(O)C1(C)C=N1 | 68 ± 2 | 11 ± 1 |  |
| CC1(C=O)C=NC1 | 81 ± 1 | -4 ± 1 |  |
| CC12CN1C=C2O | 84 ± 1 | 25 ± 1 | [1,3] hydrogen shift |

---

From C=CO/C(CC)=C(/Cl)CC

| product | barrier (kcal/mol) | reaction energy (kcal/mol) | kind |
|---|---|---|---|
| C/C=C(/Cl)[C@]1(CC)O[C@@H]1C | 48 ± 1 | 0 ± 1 |  |
| CC=C=C(Cl)CC.CC=O | 62 ± 1 | 20 ± 1 | loss of acetaldehyde |
| C/C=C(\Cl)C(=O)CC.C=C | 63 ± 2 | 4 ± 1 | loss of ethylene |
| C=COC(=C=CC)CC.Cl | 73 ± 1 | 31 ± 1 | loss of hydrogen chloride |